Easiest reactions found, calculated (electronic energies, gas phase; reactants and products apart; closed-shell steps only; from a machine-learned potential)

C=C(C)CCF.CCCC(O)Cl
* CCC[C@@H](Cl)OC[C@H](C)CCF, activation energy 56.4 ± 0.8 kcal/mol, energy change -15.5 ± 0.8 kcal/mol  (addition)

* * *

C/C=C(/CCC)N(N)CC
* CCC/C(CC)=[N+](/[NH-])CC, activation energy 38.9 ± 0.7 kcal/mol, energy change +7.0 ± 0.7 kcal/mol  ([1,4] hydrogen shift)

* * *

CCC(CN)ON(C)C
* C=NC.CCC(O)CN, activation energy 58.9 ± 0.6 kcal/mol, energy change -17.1 ± 0.6 kcal/mol
* C/C=C/CN.CN(C)O, activation energy 63.9 ± 0.6 kcal/mol, energy change +19.1 ± 0.6 kcal/mol
* CCC(N)C=O.CNC, activation energy 68.2 ± 0.7 kcal/mol, energy change -20.1 ± 0.6 kcal/mol  (loss of dimethylamine)
* CC[C-](C[NH3+])ON(C)C, activation energy 71.2 ± 0.6 kcal/mol, energy change +64.9 ± 0.7 kcal/mol  ([1,3] hydrogen shift)

* * *

CCCC1=C(C)CC(=O)C1O
* CCCC1=C(C)CC(O)C1=O, activation energy 44.9 ± 0.4 kcal/mol, energy change -6.5 ± 0.4 kcal/mol
* CCCC1=C(C)C[C@@]2(O)O[C@@H]12, activation energy 57.4 ± 0.5 kcal/mol, energy change +20.5 ± 0.4 kcal/mol
* CCCC1=CC(=O)C=C1C.O, activation energy 67.0 ± 0.5 kcal/mol, energy change +12.4 ± 0.5 kcal/mol  (loss of water)
* CCCC1=C(C)C=C(O)C1O, activation energy 80.2 ± 0.5 kcal/mol, energy change +12.2 ± 0.4 kcal/mol  ([1,3] hydrogen shift)

* * *

CCOC(OC(=O)F)PC
* CCO/C=P/C.O=C(O)F, activation energy 30.6 ± 0.7 kcal/mol, energy change +12.3 ± 0.7 kcal/mol
* C/P=C\OC(=O)F.CCO, activation energy 58.1 ± 0.7 kcal/mol, energy change +20.2 ± 0.7 kcal/mol  (loss of ethanol)
* CCOC(OC=O)P(C)F, activation energy 74.5 ± 0.7 kcal/mol, energy change -15.7 ± 0.7 kcal/mol

* * *

CS(=O)C(C)(N)C(=O)Cl
* CC(=N)C(=O)Cl.CSO, activation energy 18.9 ± 0.6 kcal/mol, energy change +13.9 ± 0.7 kcal/mol
* [CH2-][S+](O)C(C)(N)C(=O)Cl, activation energy 51.7 ± 0.6 kcal/mol, energy change +28.4 ± 0.6 kcal/mol  ([1,3] hydrogen shift)

* * *

CC1=[BH-]C=C=[NH+]1
* CC1=BC[C]N1, activation energy 42.6 ± 2.0 kcal/mol, energy change +26.8 ± 2.0 kcal/mol  ([1,2] hydrogen shift)
* CC1=NC=CB1, activation energy 42.9 ± 2.0 kcal/mol, energy change -40.2 ± 2.0 kcal/mol  ([1,2] hydrogen shift)

* * *

N[C@@]1(O)[C@H]2[C@@H](C=O)N21
* NC(=O)[C@@H]1N[C@@H]1C=O, activation energy 15.3 ± 0.6 kcal/mol, energy change -45.3 ± 0.6 kcal/mol
* N=C(O)N1CC1C=O, activation energy 29.3 ± 0.6 kcal/mol, energy change -29.3 ± 0.6 kcal/mol
* NC(=O)N1CC1C=O, activation energy 29.6 ± 0.6 kcal/mol, energy change -46.1 ± 0.6 kcal/mol